Calculated reactions, lowest barriers found (gas phase, electronic energies; products apart; closed-shell steps only)

C=NC1CS1

| product | barrier (kcal/mol) | reaction energy (kcal/mol) |
|---|---|---|
| C1=NCSC1 | 31 ± 1 | -19 ± 1 |
| C=N/C=C\S | 51 ± 2 | -1 ± 1 |
| C1=NCCS1 | 51 ± 1 | -23 ± 1 |
| C=NCC=S | 52 ± 1 | 5 ± 1 |

* * *

C[C@H]1CCC(C)(C)[C@@H](Cl)[SiH2]1

| product | barrier (kcal/mol) | reaction energy (kcal/mol) |
|---|---|---|
| CC1CCC(C)(C)C=[SiH]1.Cl | 73 ± 2 | 37 ± 1 |
| CCCCC(C)(C)C(=[SiH2])Cl | 100 ± 1 | 45 ± 1 |
| C=C[SiH2]C(Cl)C(C)(C)CC | 106 ± 1 | 20 ± 1 |

* * *

CB(C#N)SC(C)=O

| product | barrier (kcal/mol) | reaction energy (kcal/mol) |
|---|---|---|
| CC1=[S+][B-](C)(C#N)O1 | 8 ± 1 | -10 ± 1 |
| CB(C)C#N.O=C=S | 46 ± 1 | 7 ± 1 |
| C#N.CB1CC(=O)S1 | 64 ± 1 | 24 ± 1 |
| CB1N=C1OC(C)=S | 69 ± 1 | 46 ± 1 |
| C=C(O)SB(C)C#N | 72 ± 1 | 15 ± 1 |

* * *

C=C1CNCN=NO1

| product | barrier (kcal/mol) | reaction energy (kcal/mol) |
|---|---|---|
| C=C1CNCO1.N#N | 0 ± 1 | -76 ± 1 |